Calculated reaction energies (electronic energies, gas phase; products apart; closed-shell steps only; machine-learned potential, ±0.5 kcal/mol)

reactant: CC(C)C/C=[N:1]\[NH2:2]
product: CC(C)C/C=[NH+:1]\[NH-:2]
bonds: broken N2–H3; formed N1–H3
reaction energy: 20.3 kcal/mol

reactant: C[CH:1]([CH3:2])[CH2:3]/C=[N:4]\N
product: C[CH:1]=[CH2:2].N[NH:4]C=[CH2:3]
bonds: broken C1–C3, C2–H5; formed N4–H5
reaction energy: 32.3 kcal/mol

reactant: CC(C)C/[CH:1]=N\[NH2:2]
product: CC(C)C[CH2:1]N=[NH:2]
bonds: broken N2–H3; formed C1–H3
reaction energy: 4.4 kcal/mol

reactant: CC(C)[CH2:1]/[CH:2]=N\[NH2:3]
product: CC(C)[CH3:1].[N+](#[CH:2])[NH-:3]
bonds: broken C1–C2, N3–H4; formed C1–H4
reaction energy: 45.1 kcal/mol

reactant: CC(C)[CH2:1]/[CH:2]=N\N
product: CC(C)[CH3:1].N[N+]#[C-:2]
bonds: broken C1–C2, C2–H3; formed C1–H3
reaction energy: 33.1 kcal/mol